Easiest reactions found, calculated (electronic energies, gas phase; relative to separate molecules; products apart, ions in contact; closed-shell steps only)

# C=CSN1CCCC1(C)Cl

| product | barrier (kJ/mol) | reaction energy (kJ/mol) |
|---|---|---|
| C=CSN1CCCC1=C.Cl | 92 ± 3 | +83 ± 3 |
| CC1(Cl)CCC=N1.CC=S | 187 ± 3 | +34 ± 3 |
| C=CS[NH+]1CCCC1=C.[Cl-] | 330 ± 3 | +201 ± 3 |


# C=CCC[Si](C)(C)Cl.CN

| product | barrier (kJ/mol) | reaction energy (kJ/mol) |
|---|---|---|
| CNC(C)CC[Si](C)(C)Cl | 212 ± 3 | -85 ± 3 |
| CNCCCC[Si](C)(C)Cl | 230 ± 3 | -74 ± 3 |
| C=CCC.C[Si](C)(Cl)CN | 380 ± 3 | +3 ± 3 |


# O=C1C2C(=S)CSN12

| product | barrier (kJ/mol) | reaction energy (kJ/mol) |
|---|---|---|
| S=C1C=NSC1.[C-]#[O+] | 100 ± 2 | -114 ± 2 |
| O=CC1=NSCC1=S | 220 ± 2 | -107 ± 2 |
| OC1=NC1C(=S)C=S | 249 ± 9 | +46 ± 2 |
| O=C1C2=C(S)CSN12 | 253 ± 2 | +91 ± 2 |


# CSC(C)(C)/N=C(\C)S

| product | barrier (kJ/mol) | reaction energy (kJ/mol) |
|---|---|---|
| CSC(C)(C)NC(C)=S | 99 ± 3 | -49 ± 3 |
| C=C(S)N=C(C)C.CS | 199 ± 3 | +88 ± 3 |


# CNC(C)(N=C=CF)OC

| product | barrier (kJ/mol) | reaction energy (kJ/mol) |
|---|---|---|
| C/N=C(\C)OC.N#CCF | 59 ± 3 | -89 ± 3 |
| C=C(NC)OC.N#CCF | 96 ± 3 | -37 ± 3 |
| C=O.CN/C(C)=N/C=C\F | 136 ± 3 | -53 ± 3 |


# CCSC(C)(ONC)N(C)C

| product | barrier (kJ/mol) | reaction energy (kJ/mol) |
|---|---|---|
| C=C(SCC)N(C)C.CNO | 217 ± 3 | +62 ± 3 |
| C=N.CCSC(C)(O)N(C)C | 242 ± 3 | -79 ± 3 |


# CCC1N=C1P.NNC(=O)F

| product | barrier (kJ/mol) | reaction energy (kJ/mol) |
|---|---|---|
| CCC1NC1=P.N/N=C(\O)F | 142 ± 3 | +67 ± 3 |
| CCC1N=C1P.N/N=C(\O)F | 180 ± 3 | +68 ± 3 |


# C=C(F)C(C)C.CSCSC=S

| product | barrier (kJ/mol) | reaction energy (kJ/mol) |
|---|---|---|
| CSCSCSCC(F)=C(C)C | 113 ± 4 | -65 ± 4 |
| CSCSC(S)CC(F)=C(C)C | 115 ± 4 | -80 ± 4 |
| C=C(F)[C@@H](C)C[C@@H](S)SCSC | 288 ± 4 | -61 ± 4 |
| CS[C@@H](C[C@H](F)C(C)C)SC=S | 352 ± 4 | -88 ± 4 |
| CS[C@@H](C[C@@H](F)C(C)C)SC=S | 368 ± 4 | -98 ± 4 |
| CC(C)C(F)CCSCSC=S | 429 ± 4 | -92 ± 4 |


# CC(=N)C(O)P.O=C1[C@H]2O[C@@H]12

| product | barrier (kJ/mol) | reaction energy (kJ/mol) |
|---|---|---|
| C/C(=[NH+]\[C@]1([O-])[C@@H]2O[C@@H]21)[C@@H](O)P | 23 ± 3 | +16 ± 3 |
| C/C(N[C@]1(O)[C@@H]2O[C@@H]21)=C(/O)P | 144 ± 3 | -67 ± 3 |


# C=[N+](C)[O-].CN(C)C[Si](C)(C)Cl

| product | barrier (kJ/mol) | reaction energy (kJ/mol) |
|---|---|---|
| CCN(C)O[Si](C)(Cl)CN(C)C | 175 ± 4 | -179 ± 4 |


# CC#CC1=[O+][C-]=C(Cl)C1

| product | barrier (kJ/mol) | reaction energy (kJ/mol) |
|---|---|---|
| CC#CC1C=C(Cl)[C]O1 | 85 ± 3 | -73 ± 3 |
| CC#CC1=CC(Cl)[C]O1 | 90 ± 3 | -66 ± 3 |


# Br.C[Si](C)(C)Cl

| product | barrier (kJ/mol) | reaction energy (kJ/mol) |
|---|---|---|
| C.C[Si](C)(Cl)Br | 176 ± 2 | -105 ± 2 |